Reactions found by calculation (gas phase, no zero-point energy; products apart)

CSS[N:3]1/C(=[CH:1]/C)[S:2]1 → CSS/[N:3]=C1\[CH:1](C)[S:2]1 ([1,3] shift of a group): broken S2–N3; formed C1–S2; reaction energy -20.8 ± 0.6 kcal/mol; activation energy 14.8 ± 2.1 kcal/mol

C/C=C1\SN1[S:1][S:2][CH3:3] → C/C=C1\SN1[SH:1].[S:2]=[CH2:3] (fragmentation): broken S1–S2, C3–H4; formed S1–H4; reaction energy 36.5 ± 0.6 kcal/mol; activation energy 77.5 ± 0.6 kcal/mol